Computed activation energies (gas phase, electronic energies; closed-shell steps only)

reactant: COc1ccc(C2[CH2:1][O+:2]2[BH2-:3]C)cc1
product: COc1ccc(C([CH3:1])[O:2][BH:3]C)cc1
bonds: broken C1–O2, B3–H4; formed C1–H4
barrier: 44 ± 1 kcal/mol

reactant: CO[c:2]1cc[c:1](C2C[O+]2[BH2-][CH3:3])cc1
product: CO[C@@H:2]1C=C[C@@:1]2(C=C1)[C@@H]1C[O+]1[BH2-][CH2:3]2
bonds: broken C3–H4; formed C1–C3, C2–H4
barrier: 83 ± 1 kcal/mol


reactant: BN1C[CH:1]([NH2:2])[C:3]1=C=[C:4](C)C
product: BN(C[CH:1]=[NH:2])[C:3]#C[CH:4](C)C
bonds: broken C1–C3, N2–H5; formed C4–H5
barrier: 52 ± 1 kcal/mol

reactant: B[N:1]1CC(N)[C:2]1=C=C(C)[CH3:3]
product: B[NH:1]CC(N)[C:2]#CC(C)=[CH2:3]
bonds: broken N1–C2, C3–H4; formed N1–H4
barrier: 68 ± 1 kcal/mol

reactant: BN1C[CH:1]([NH2:2])[C:3]1=C=C(C)C
product: BN(C[CH:1]=[NH:2])[CH:3]=C=C(C)C
bonds: broken C1–C3, N2–H4; formed C3–H4
barrier: 87 ± 1 kcal/mol


reactant: C(=[O:1])[CH2:2]CC1[CH:3]=[CH:4]1
product: C1=[CH:2]C[C@@H]2[C@H:3]([O:1]1)[CH2:4]2
bonds: broken C2–H5; formed O1–C3, C4–H5
barrier: 33 ± 1 kcal/mol

reactant: O=[CH:1]CCC1[CH:2]=[CH:3]1
product: O=[C:1]1CC[C@H]2[CH2:2][C@H:3]21
bonds: broken C1–H4; formed C1–C3, C2–H4
barrier: 46 ± 1 kcal/mol

reactant: C(C[CH:3]1[CH:4]=[CH:5]1)[CH:2]=[O:1]
product: C1C[C@H:3]([C:4]#[CH:5])[C@@H:2]1[OH:1]
bonds: broken C3–C5, C4–H6; formed O1–H6, C2–C3
barrier: 65 ± 1 kcal/mol

reactant: C1=CC1C[CH2:2]C=[O:1]
product: C1=CC1C/[CH:2]=C/[OH:1]
bonds: broken C2–H3; formed O1–H3
barrier: 71 ± 1 kcal/mol


reactant: CC/C=C(\C)[NH:1][CH2:2][F:3]
product: CC/C=C(\C)[N:1]=[CH2:2].[FH:3]
bonds: broken N1–H4, C2–F3; formed F3–H4
barrier: 44 ± 1 kcal/mol

reactant: CC/[CH:1]=C(\C)[NH:2]CF
product: CC[CH2:1]/C(C)=[N:2]/CF
bonds: broken N2–H3; formed C1–H3
barrier: 64 ± 1 kcal/mol

reactant: FCN/C(=C/[CH2:2][CH3:1])[CH3:3]
product: FCNC(C=[CH2:2])=[CH2:3].[CH4:1]
bonds: broken C1–C2, C3–H4; formed C1–H4
barrier: 79 ± 2 kcal/mol

reactant: C[CH2:1]/[CH:2]=[C:3](\C)NCF
product: C[C@H:1]1[CH2:2][C@:3]1(C)NCF
bonds: broken C1–H4; formed C1–C3, C2–H4
barrier: 82 ± 2 kcal/mol


reactant: FC1=N[CH2:1][CH:2]=C1Cl
product: FC1=C(Cl)[CH2:2][CH:1]=N1
bonds: broken C1–H3; formed C2–H3
barrier: 33 ± 1 kcal/mol

reactant: FC1=[N:1][CH2:2]C=C1Cl
product: Fc1c(Cl)c[cH:2][nH:1]1
bonds: broken C2–H3; formed N1–H3
barrier: 41 ± 1 kcal/mol

reactant: FC1=N[CH2:1][CH:2]=[C:3]1[Cl:4]
product: FC(N=[CH2:1])=[C:3]=[CH:2][Cl:4]
bonds: broken C1–C2, C3–Cl4; formed C2–Cl4
barrier: 108 ± 2 kcal/mol


reactant: C=CC(/C(F)=C(/C)[NH2:2])=[S:1]
product: C=C/C(=C(\F)C(C)=[NH:2])[SH:1]
bonds: broken N2–H3; formed S1–H3
barrier: 12 ± 1 kcal/mol

reactant: C/C(=C(\F)C(=S)C=[CH2:1])[NH2:2]
product: CC1=C(F)C([S-])=C[CH2:1][NH2+:2]1
bonds: formed C1–N2
barrier: 43 ± 1 kcal/mol

reactant: C/C(=C(\F)C([CH:2]=[CH2:1])=[S:3])[NH2:4]
product: CC(/C(F)=C1\[CH:2]([CH3:1])[S:3]1)=[NH:4]
bonds: broken N4–H5; formed C1–H5, C2–S3
barrier: 47 ± 1 kcal/mol

reactant: C=CC(/C(F)=C(\N)[CH3:2])=[S:1]
product: C=C/C(=C(/F)C(N)=[CH2:2])[SH:1]
bonds: broken C2–H3; formed S1–H3
barrier: 66 ± 1 kcal/mol

reactant: N/C(=[C:3](/F)C(C=[CH2:1])=[S:2])[CH3:4]
product: NC([C:3]1(F)/C(=C\[CH3:1])[S:2]1)=[CH2:4]
bonds: broken C4–H5; formed C1–H5, S2–C3
barrier: 73 ± 1 kcal/mol


reactant: COC=[C:1]=C(C)[C:2](=O)[N:3]=C=[O:4]
product: CO/C=[C:1](/C(C)=[C:2]=O)[O:4]C#[N:3]
bonds: broken C2–N3; formed C1–O4
barrier: 56 ± 1 kcal/mol

reactant: C[C:4](=C=[CH:3][O:2][CH3:1])C(=O)N=C=O
product: C[CH:4](C#[CH:3])C(=O)N=C=O.[CH2:1]=[O:2]
bonds: broken C1–H5, O2–C3; formed C4–H5
barrier: 57 ± 1 kcal/mol

reactant: CO[CH:1]=C=C(C)[C:2](=O)[N:3]=C=O
product: CO[C:1]#CC(C)=[C:2]=O.O=C=[NH:3]
bonds: broken C1–H4, C2–N3; formed N3–H4
barrier: 70 ± 1 kcal/mol

reactant: CC(C(=O)N=C=O)=[C:3]=C[O:2][CH3:1]
product: C/C(C(=O)N=C=O)=[C:3](\C=[O:2])[CH3:1]
bonds: broken C1–O2; formed C1–C3
barrier: 73 ± 2 kcal/mol

reactant: CO[CH:1]=[C:2]=C(C)[C:3](N=C=O)=[O:4]
product: CO[C:1][C:2]1=C(C)[C:3]1(N=C=O)[OH:4]
bonds: broken C1–H5; formed C2–C3, O4–H5
barrier: 88 ± 1 kcal/mol


reactant: ClC/C([CH3:1])=[CH:2]/C[CH:3]=[O:4]
product: ClCC(=[CH2:1])[C@H:2]1C[C@H:3]1[OH:4]
bonds: broken C1–H5; formed C2–C3, O4–H5
barrier: 42 ± 1 kcal/mol

reactant: C/C(=C\[CH2:1]C=O)[CH2:2][Cl:3]
product: CC(/C=[CH:1]/C=O)=[CH2:2].[ClH:3]
bonds: broken C1–H4, C2–Cl3; formed Cl3–H4
barrier: 55 ± 1 kcal/mol

reactant: C/C(=[CH:1]\C[CH:2]=[O:3])[CH2:4]Cl
product: C/C([C@@H:1]1C[C@@H:2]1[OH:3])=[CH:4]/Cl
bonds: broken C4–H5; formed C1–C2, O3–H5
barrier: 55 ± 1 kcal/mol

reactant: C/C(=C\[CH2:1]C=[O:2])CCl
product: C/C(=C\[CH:1]=C\[OH:2])CCl
bonds: broken C1–H3; formed O2–H3
barrier: 67 ± 1 kcal/mol

reactant: C/[C:1](=C\[CH2:2][CH:3]=[O:4])CCl
product: C[C:1]1(CCl)C=[CH:2][CH2:3][O:4]1
bonds: broken C2–H5; formed C1–O4, C3–H5
barrier: 71 ± 2 kcal/mol

reactant: ClC/C(=C/C[CH:2]=[O:3])[CH3:1]
product: ClCC1=CC[CH:2]([OH:3])[CH2:1]1
bonds: broken C1–H4; formed C1–C2, O3–H4
barrier: 79 ± 1 kcal/mol


reactant: C[C:1]1(C=[O:2])C[CH2:3]1
product: C[C:1]1=C[O:2][CH2:3]C1
bonds: broken C1–C3; formed O2–C3
barrier: 54 ± 2 kcal/mol

reactant: O=C[C:2]1([CH3:1])C[CH2:3]1
product: O=C[C:2](C[CH3:3])=[CH2:1]
bonds: broken C1–H4, C2–C3; formed C3–H4
barrier: 73 ± 2 kcal/mol


reactant: C[NH:1][CH2:2][CH2:3]C1=[C:4](CN)C1
product: C[N:1]=[CH2:2].NC[CH:4]1CC1=[CH2:3]
bonds: broken N1–H5, C2–C3; formed C4–H5
barrier: 49 ± 1 kcal/mol


reactant: O/N=C(/CF)[CH:2]([NH2:1])[OH:3]
product: O/N=C(/CF)[CH:2]=[O:3].[NH3:1]
bonds: broken N1–C2, O3–H4; formed N1–H4
barrier: 43 ± 1 kcal/mol

reactant: O/N=C(/CF)[CH:2]([NH2:1])[OH:3]
product: O/N=C(/CF)[CH:2]=[NH:1].[OH2:3]
bonds: broken N1–H4, C2–O3; formed O3–H4
barrier: 58 ± 1 kcal/mol

reactant: N[CH:1]([OH:2])/[C:3](CF)=N\O
product: N[CH:1]=[O:2].O/N=[CH:3]/CF
bonds: broken C1–C3, O2–H4; formed C3–H4
barrier: 66 ± 1 kcal/mol


reactant: CCN/C([SH:1])=[N:2]\C
product: CCNC(=[S:1])[NH:2]C
bonds: broken S1–H3; formed N2–H3
barrier: 24 ± 1 kcal/mol